Loss of ammonia: 10 computed examples (gas phase, electronic energies; products apart; closed-shell steps only; ±0.03 eV)

(barrier, reaction energy; eV)
CC1(N)CNSS1 → C=C1CNSS1.N: 3.40, 0.82
CB(/C=N/N)C(C)(C)NN → C[B-]1(C#N)[NH2+]NC1(C)C.N: 2.61, -1.72
C/C=N\[C@@H](C(C)=N)[C@](C)(N)O → C/C=N\C(C(C)=N)C(C)=O.N: 1.68, 0.36
C=C=C[C@@](S)(CC)[C@@H](C)N → C=C=CC(S)(C=C)CC.N: 3.21, 0.80
C#C/C(=N/C(C)(N)CC)OC → C#C/C(=N/C(C)=C\C)OC.N: 3.14, 0.74
NC(F)Cc1ccc(C(F)(F)F)cc1 → F/C=C/c1ccc(C(F)(F)F)cc1.N: 3.20, 1.09
NN1CCOC(O)=N1 → N.OC1=NN=CCO1: 2.95, -0.13
CO[C@@H]1C[C@](C)(N)CS1 → COC1C=C(C)CS1.N: 3.01, 0.58
N/C=C(\F)[C@@H](CN)[C@@H](N)O → N.N/C=C(\F)C(C=O)CN: 1.73, 0.55
NC1=NC(N)OCC1 → N.NC1=CCOC=N1: 1.99, 0.89